Computed barriers for different R in [R]COC(=O)OC with water (addition) (gas phase, no zero-point energy; relative to separate molecules; lowest routes found; from a machine-learned potential, ±0.6 kcal/mol)

R = trifluoromethyl: COC(=O)OCC(F)(F)F.O → COC(O)(O)OCC(F)(F)F

| R | barrier (kcal/mol) | reaction energy (kcal/mol) |
|---|---|---|
| aminomethyl | 46 | 7 |
| trifluoromethoxy | 48 | 6 |
| difluoromethyl | 44 | 5 |
| bromo | 43 | 5 |
| acetamido | 47 | 6 |
| methylsulfonyl | 46 | 3 |
| dimethylphosphino | 46 | 7 |
| trifluoromethyl | 45 | 5 |
| ethyl | 45 | 7 |
| methoxymethyl | 45 | 7 |
| fluoro | 46 | 4 |
| oxiranyl | 47 | 5 |
| H | 45 | 7 |